Calculated relative energies of isomers, kcal/mol (gas phase, no zero-point energy; best shapes found; ±0.3 kcal/mol)

| isomer | energy |
|---|---|
| CC1COC(=O)C1 | 0.0 |
| CC(C)=CC(=O)O | 2.4 |
| C[C@H]1C[C@H]1C(=O)O | 10.8 |
| CC1C=C(O)OC1 | 24.7 |
| CC(C=C=O)CO | 33.1 |